Calculated reaction path (electronic energies, gas phase; ±0.6 kcal/mol)

CNCC(NC)C(C)=O → C=N.CNC/C=C(/C)O

Start (Å)
C -0.59 -3.03 1.39
N -0.33 -1.60 1.35
C 0.15 -1.18 0.04
C 0.63 0.26 0.08
N 1.30 0.63 -1.17
C 0.41 0.87 -2.30
C -0.49 1.23 0.43
C -0.09 2.67 0.65
O -1.65 0.88 0.48
H -1.28 -3.37 0.61
H -1.02 -3.29 2.36
H 0.34 -3.57 1.28
H -1.19 -1.10 1.53
H -0.61 -1.31 -0.74
H 1.01 -1.80 -0.23
H 1.38 0.33 0.88
H 1.88 1.44 -1.02
H -0.39 1.60 -2.10
H 1.00 1.22 -3.14
H -0.07 -0.06 -2.60
H 0.24 3.10 -0.30
H 0.74 2.73 1.35
H -0.94 3.23 1.02

Saddle point (Å), 56.4 kcal/mol above the start
C -0.66 -3.03 1.33
N -0.23 -1.64 1.41
C 0.26 -1.16 0.13
C 0.68 0.28 0.25
N 1.29 0.64 -1.40
C 0.38 0.67 -2.40
C -0.28 1.30 0.31
C 0.01 2.68 0.80
O -1.32 1.16 -0.50
H -1.40 -3.22 0.55
H -1.08 -3.34 2.29
H 0.21 -3.66 1.13
H -1.01 -1.06 1.69
H -0.49 -1.26 -0.67
H 1.13 -1.76 -0.16
H 1.56 0.42 0.87
H 1.70 1.56 -1.26
H -0.93 0.95 -1.46
H 0.28 1.56 -3.00
H 0.07 -0.28 -2.81
H 0.19 3.36 -0.04
H 0.88 2.69 1.46
H -0.84 3.07 1.35

Product (Å), +21.5 kcal/mol from the start
C -0.31 -3.11 1.61
N -0.04 -1.70 1.84
C 0.20 -0.98 0.60
C 0.40 0.48 0.88
N 0.99 -0.12 -2.50
C 0.54 0.58 -3.45
C -0.28 1.49 0.33
C -0.09 2.93 0.69
O -1.23 1.36 -0.64
H -1.14 -3.29 0.91
H -0.53 -3.60 2.55
H 0.58 -3.58 1.19
H -0.82 -1.27 2.32
H -0.62 -1.14 -0.13
H 1.09 -1.41 0.13
H 1.13 0.72 1.64
H 1.25 0.47 -1.71
H -1.27 0.44 -0.92
H 0.45 1.67 -3.42
H 0.23 0.08 -4.37
H 0.23 3.50 -0.18
H 0.66 3.03 1.48
H -1.03 3.35 1.03

Bond lengths, start to saddle to product (Å; atoms in order): C4–N5 1.46, 1.80, 3.48; C6–H18 1.10, 1.63, 3.12; O9–H18 2.97, 1.06, 0.96